Computed reactions, easiest found (gas phase, no zero-point energy; relative to separate molecules; ±0.9 kcal/mol)

**C=C(Cl)C(=S)S.O=c1[nH]c(F)ns1**

| product | barrier (kcal/mol) | reaction energy (kcal/mol) |
|---|---|---|
| C=C(Cl)C(=S)SC1(F)NSC(=O)N1 | 15.0 | 0.5 |
| O=C1NC2(F)CC(Cl)=C(S)SN2S1 | 27.3 | -12.7 |
| Fc1nsc(OCC(Cl)C(=S)S)n1 | 28.3 | -8.3 |
| C=C(Cl)C(=S)SC1(O)NC(F)=NS1 | 33.6 | 6.3 |
| C=C(Cl)C(S)SOc1nc(F)ns1 | 45.7 | 9.6 |
| C/C(Cl)=C(/S)Sn1c(F)nsc1=O | 47.0 | -8.2 |
| C=C(Cl)C(S)Sn1sc(=O)nc1F | 57.7 | 6.3 |